Computed reactions, easiest found (electronic energies, gas phase; relative to the pair in contact; products in contact; ±0.5 kcal/mol)

reaction, reaction energy, barrier (kcal/mol)
ClCC1CCC1.[OH-] >> C=C1CCC1.O.[Cl-]  -37.1  4.5
ClCC1CCC1.[OH-] >> OCC1CCC1.[Cl-]  -51.5  6.1
ClCC1CCC1.[OH-] >> Cl[CH-]C1CCC1.O  4.8  6.5
ClCC1CCC1.[OH-] >> [CH2-]CCC(O)CCl  18.0  48.8
ClCC1CCC1.[OH-] >> CCC(C[O-])CCl  -16.9  71.2